Retro-[2+2] cycloaddition, calculated (gas phase, electronic energies; products apart; closed-shell steps only)

(barrier, reaction energy; kcal/mol)
NC1(C#CF)CCO1 → C=C(N)C#CF.C=O: 40.6 ± 0.6, +11.5 ± 0.6
C[C@@H]1C(=S)C[C@@H]1S → C=CS.CC=C=S: 48.0 ± 0.5, +26.4 ± 0.5
O=C1O[C@@H]2C[C@]12Br → BrC1=CC1.O=C=O: 53.7 ± 0.5, +1.5 ± 0.5
CO[C@@H]1OC=C([C@H]2CCO2)S1 → C=C.COC1OC=C(C=O)S1: 60.9 ± 0.8, +3.0 ± 0.8
CC/C(C)=C/CC1CCO1 → C=CC/C=C(\C)CC.C=O: 63.1 ± 0.4, +12.8 ± 0.4
COC(=O)[C@@H]1[C@H](C)C[C@@H]1C → C/C=C\C(=O)OC.C=CC: 70.8 ± 2.0, +21.0 ± 0.4